Loss of formaldehyde: 6 computed examples (gas phase, no zero-point energy; products apart; closed-shell steps only; ±0.6 kcal/mol)

(barrier, reaction energy; kcal/mol)
- C=NC1(OC)CNCCO1 → C/N=C1\CNCCO1.C=O: 45.3, 14.8
- C=CNCO → C=CN.C=O: 47.6, 18.4
- NC[C@H]1CC=N[C@H]1CO → C=O.NCC1C=NCC1: 56.0, 22.7
- CC/C(=C/S)C(=O)CO → C=O.CCC(=C=O)CS: 61.3, 30.7
- O=C(O)C(CO)C(=O)O → C=O.O=C(O)CC(=O)O: 94.6, 20.1
- CC(=O)C(C)(Cl)/N=C/CO → C=NC(C)(Cl)C(C)=O.C=O: 103.8, 22.8